Ring closure (ring of 4), calculated (gas phase, electronic energies; from a machine-learned potential, ±2 kJ/mol)

(reaction energy, barrier; kJ/mol)
N#C/C=C\C=C=O | N#CC1C=CC1=O | 41 | 144
O=C=C/C=C\[N+](=O)[O-] | O=C1C=CC1[N+](=O)[O-] | 38 | 149
O=C=C(F)C1=CCN1 | O=C1C(F)=C2NCC12 | 38 | 97
C=C/C(S)=C(/C)CC | CCC1(C)CC=C1S | 27 | 179
CS/C=C\C=C=O | CSC1C=CC1=O | 20 | 143
CS(=O)(=O)/C=C\C=C=O | CS(=O)(=O)C1C=CC1=O | 15 | 119